Loss of propene, calculated (gas phase, no zero-point energy; products apart; closed-shell steps only)

barrier, reaction energy in kcal/mol
- CC(C)C(=S)CC(C)(C)SO → C=CC.CC(C)(CC=S)SO: 72 ± 2, 29 ± 1
- C=CCC(O)(/C=C/N)C(=C)C → C=C(C)C(=O)/C=C/N.C=CC: 80 ± 2, 1 ± 1
- CCC(C)(C)SC(C)C → C=CC.CCC(C)(C)S: 72 ± 1, 22 ± 1
- CCCOC/C(C)=N/CC → C=CC.CC/N=C(\C)CO: 72 ± 1, 12 ± 1
- CC(=O)N(CO)C(C)C → C=CC.CC(=O)NCO: 81 ± 1, 20 ± 1
- CC(C)[Si](C)(C)C → C=CC.C[SiH](C)C: 95 ± 1, 30 ± 1
- CCCNC(=O)C(C)Cl → C=CC.CC(Cl)C(=N)O: 65 ± 1, 33 ± 1
- C=C(CC)CC(C)O → C=C(O)CC.C=CC: 89 ± 1, 22 ± 1
- C/C=C/OC(=O)CC(C)C → C=C(O)O/C=C/C.C=CC: 72 ± 1, 50 ± 1
- C=C(C)C(N)(/N=C(/C)N)NC → C/N=C(N)\N=C(\C)N.C=CC: 77 ± 1, 7 ± 1